Computed activation energies (electronic energies, gas phase; closed-shell steps only; machine-learned potential)

F[C@@H:1]1[O:2][C@@H:3]1[Cl:4]>>F[CH:1]([CH:3]=[O:2])[Cl:4]
broken C1–O2, C3–Cl4; formed C1–Cl4
activation energy 51.2 ± 0.4 kcal/mol

F[C@@H:1]1[O:2][C@@H:3]1Cl>>F[C:1](=[O:2])[CH2:3]Cl
broken C1–H4, O2–C3; formed C3–H4
activation energy 61.5 ± 2.0 kcal/mol

F[C@@H:1]1[O:2][C@@H:3]1Cl>>F[CH2:1][C:3](Cl)=[O:2]
broken C1–O2, C3–H4; formed C1–H4
activation energy 64.3 ± 2.0 kcal/mol

C[O:1][C:2]1([CH2:3]Cl)CC=NO1>>C[OH:1].Cl/[CH:3]=[C:2]1\CC=NO1
broken O1–C2, C3–H4; formed O1–H4
activation energy 68.5 ± 0.6 kcal/mol

COC1(CCl)[CH2:1]C=N[O:2]1>>COC1(CCl)[CH:1]=C[N-][OH+:2]1
broken C1–H3; formed O2–H3
activation energy 76.0 ± 0.7 kcal/mol

CO[C:1]1(CCl)[CH2:2][CH:3]=[N:4][O:5]1>>CO[C:1](CCl)=[O:5].[CH2:2]=[C:3]=[NH:4]
broken C1–C2, C3–H6, N4–O5; formed N4–H6
activation energy 76.4 ± 0.6 kcal/mol

ClC[C:3]1([O:2][CH3:1])C[CH:4]=N[O:5]1>>ClC[C:3](C[CH:4](N=[O:5])[CH3:1])=[O:2]
broken C1–O2, C3–O5; formed C1–C4
activation energy 83.6 ± 0.6 kcal/mol

CO[C:1]1(CCl)[CH2:2]C=N[O:3]1>>CO[CH:1](CCl)/[CH:2]=C\N=[O:3]
broken C1–O3, C2–H4; formed C1–H4
activation energy 92.0 ± 0.6 kcal/mol

COC(=O)[CH2:1]/[C:2](=[O+:3]/[BH3-:5])[Cl:4]>>COC(=O)[CH:1]=[C:2]=[O:3].[BH3:5].[ClH:4]
broken C1–H6, C2–Cl4, O3–B5; formed Cl4–H6
activation energy 56.1 ± 0.6 kcal/mol

[BH3-]/[O+]=C(\Cl)[CH2:1]C(OC)=[O:2]>>[BH3-]O/C(Cl)=[CH:1]\C(=[O+]\C)[OH:2]
broken C1–H3; formed O2–H3
activation energy 56.8 ± 0.7 kcal/mol

[BH3-]/[O+:2]=C(\Cl)[CH2:1]C(=O)OC>>[BH3-][OH+:2]/C(Cl)=[CH:1]\C(=O)OC
broken C1–H3; formed O2–H3
activation energy 72.5 ± 0.6 kcal/mol

CC[C:1]#C[CH:2](OC)[O:3]C#[N:4]>>CC[C:1](=C=[CH:2]OC)[N:4]=C=[O:3]
broken C2–O3; formed C1–N4
activation energy 14.1 ± 0.7 kcal/mol

CCC#C[CH:1](OC)[O:2]C#[N:3]>>CCC#C[CH:1](OC)[N:3]=C=[O:2]
broken C1–O2; formed C1–N3
activation energy 28.3 ± 0.7 kcal/mol

CC[C:1]#C[CH:2](OC#N)[O:3][CH3:4]>>CC[CH:1]=C=[CH:2]OC#N.[O:3]=[CH2:4]
broken C2–O3, C4–H5; formed C1–H5
activation energy 55.5 ± 0.7 kcal/mol